Calculated reactions, lowest barriers found (electronic energies, gas phase; products apart; closed-shell steps only)

C=CCOC(=O)CC
  C/C=C\OC(=O)CC   barrier 63.8 ± 0.3 kcal/mol, ΔE = -3.0 ± 0.3 kcal/mol
  CCC(=O)OC1CC1   barrier 64.2 ± 0.3 kcal/mol, ΔE = 7.0 ± 0.3 kcal/mol
  C=C=C.CCC(=O)O   barrier 65.5 ± 0.3 kcal/mol, ΔE = 24.6 ± 0.3 kcal/mol
  C=CCO/C(O)=C\C   barrier 74.5 ± 0.3 kcal/mol, ΔE = 29.3 ± 0.3 kcal/mol
  CCC1(O)CC=CO1   barrier 75.8 ± 0.3 kcal/mol, ΔE = 2.8 ± 0.3 kcal/mol
  C=CCO.CC=C=O   barrier 77.0 ± 0.3 kcal/mol, ΔE = 41.6 ± 0.3 kcal/mol
  CCC1(O)C=CCO1   barrier 87.1 ± 0.3 kcal/mol, ΔE = 6.3 ± 0.3 kcal/mol
  C[C@@H]1COC(=O)[C@H]1C   barrier 90.2 ± 0.4 kcal/mol, ΔE = -19.4 ± 0.3 kcal/mol
  CC1CCCOC1=O   barrier 96.8 ± 0.4 kcal/mol, ΔE = -15.1 ± 0.3 kcal/mol


C=CC(CF)OC(=O)CCOC
  COCCC(=O)OC/C=C/CF   barrier 45.8 ± 0.8 kcal/mol, ΔE = 1.8 ± 0.8 kcal/mol
  C=CC(F)COC(=O)CCOC   barrier 73.8 ± 0.8 kcal/mol, ΔE = -0.6 ± 0.8 kcal/mol
  COC/C=C1\OCCC(CF)O1   barrier 74.3 ± 0.8 kcal/mol, ΔE = 17.2 ± 0.8 kcal/mol
  C=CC(CF)O/C(O)=C\COC   barrier 75.2 ± 0.8 kcal/mol, ΔE = 27.0 ± 0.8 kcal/mol
  C=CC(=O)CF.COCCC=O   barrier 77.7 ± 0.8 kcal/mol, ΔE = 26.8 ± 0.8 kcal/mol
  C=CC(O)CF.COCC=C=O   barrier 79.8 ± 0.8 kcal/mol, ΔE = 39.7 ± 0.8 kcal/mol
  C=C=CCF.COCCC(=O)O   barrier 83.7 ± 0.8 kcal/mol, ΔE = 25.8 ± 0.8 kcal/mol


C=CC(C)OC(=O)CC#CC
  CC#CCC(=O)OC/C=C/C   barrier 42.4 ± 0.4 kcal/mol, ΔE = 0.4 ± 0.4 kcal/mol
  C=C=CC.CC#CCC(=O)O   barrier 61.8 ± 0.4 kcal/mol, ΔE = 26.6 ± 0.5 kcal/mol
  C=C[C@@H](C)O[C@@H]1C=C=C(C)O1   barrier 85.7 ± 0.4 kcal/mol, ΔE = 54.7 ± 0.5 kcal/mol


C=CC(OC(C)=O)c1ccccc1
  C=C/C=C1\C=CC=CC1OC(C)=O   barrier 51.0 ± 0.6 kcal/mol, ΔE = 25.6 ± 0.6 kcal/mol
  CC(=O)O[C@@H]1[C@H]2C[C@H]3C=C[C@]21C=C3   barrier 71.2 ± 0.6 kcal/mol, ΔE = 64.0 ± 0.7 kcal/mol


C=CC(OC(=O)CC)c1ccc(C(F)(F)F)cc1
  C=C/C=C1/C=CC(C(F)(F)F)=CC1OC(=O)CC   barrier 57.0 ± 1.3 kcal/mol, ΔE = 23.9 ± 1.3 kcal/mol


C=CC(CC)OC(=O)CCCl
  CC/C=C/COC(=O)CCCl   barrier 42.5 ± 0.8 kcal/mol, ΔE = 1.2 ± 0.8 kcal/mol
  C=C/C=C\C.O=C(O)CCCl   barrier 50.6 ± 0.8 kcal/mol, ΔE = 12.7 ± 0.8 kcal/mol
  CC[C@@H]1O/C(=C/CCl)O[C@@H]1C   barrier 59.5 ± 0.8 kcal/mol, ΔE = 9.7 ± 0.8 kcal/mol
  C=C=CCC.O=C(O)CCCl   barrier 65.8 ± 0.8 kcal/mol, ΔE = 26.8 ± 0.8 kcal/mol
  C=CC(CC)O/C(O)=C\CCl   barrier 73.0 ± 0.8 kcal/mol, ΔE = 26.4 ± 0.8 kcal/mol
  C=CC(O)CC.O=C=CCCl   barrier 77.3 ± 0.8 kcal/mol, ΔE = 41.5 ± 0.8 kcal/mol
  CCC1=CCC(O)(CCCl)O1   barrier 77.7 ± 0.8 kcal/mol, ΔE = -0.2 ± 0.8 kcal/mol


C=CC(CF)OC(=O)CSC
  CSCC(=O)OC/C=C/CF   barrier 44.7 ± 0.8 kcal/mol, ΔE = -0.6 ± 0.8 kcal/mol
  CSCC(=O)OC/C=C\CF   barrier 49.1 ± 0.8 kcal/mol, ΔE = 1.7 ± 0.8 kcal/mol
  C=C/C=C/F.CSCC(=O)O   barrier 53.9 ± 0.8 kcal/mol, ΔE = 10.5 ± 0.8 kcal/mol
  C=CC(=O)CF.CSCC=O   barrier 74.8 ± 0.8 kcal/mol, ΔE = 24.4 ± 0.8 kcal/mol
  C=C=CCF.CSCC(=O)O   barrier 84.6 ± 0.8 kcal/mol, ΔE = 25.2 ± 0.8 kcal/mol


C=CC(OC(=O)CC(=C)C)C(F)F
  C=C(C)CC(=O)OC/C=C\C(F)F   barrier 48.5 ± 0.9 kcal/mol, ΔE = 1.8 ± 0.9 kcal/mol
  C=C(C)/C=C1\OCCC(C(F)F)O1   barrier 74.3 ± 0.9 kcal/mol, ΔE = 12.1 ± 0.9 kcal/mol
  C=CC(OC(=O)C=C(C)C)C(F)F   barrier 77.4 ± 0.9 kcal/mol, ΔE = -3.9 ± 0.9 kcal/mol
  C=C[C@@H](O[C@@H]1C=C(C)CO1)C(F)F   barrier 98.0 ± 2.2 kcal/mol, ΔE = 15.6 ± 0.9 kcal/mol